Calculated reactions (electronic energies, gas phase; relative to separate molecules; closed-shell steps only)

OC(C[CH:2]=[CH2:3])=[OH+:1] → OC1=[O+:1][CH:2]([CH3:3])C1 (rearrangement): broken O1–H4; formed O1–C2, C3–H4; activation energy 31.1 ± 0.2 kcal/mol

[OH+]=C(C[CH:2]=[CH2:3])[OH:1] → [OH+]=C1C[CH2:2][CH2:3][O:1]1 (rearrangement): broken O1–H4; formed O1–C3, C2–H4; activation energy 33.1 ± 0.2 kcal/mol

C=CC[C:1]([OH:2])=[OH+:3] → C=CC[C:1]#[O+:3].[OH2:2] (loss of water): broken C1–O2, O3–H4; formed O2–H4; activation energy 52.8 ± 0.2 kcal/mol

C/N=N/C(/C(C)=N\[CH3:2])=[CH2:1] → C/N=N/C(=C(\C)N=[CH2:2])[CH3:1] ([1,5] hydrogen shift): broken C2–H3; formed C1–H3; activation energy 34.7 ± 0.6 kcal/mol

C/N=C(/C)C(/N=N/[CH3:2])=[CH2:1] → C/N=C(C)\C(=N\N=[CH2:2])[CH3:1] ([1,5] hydrogen shift): broken C2–H3; formed C1–H3; activation energy 61.3 ± 2.1 kcal/mol

C=C(/N=N/[CH3:1])/C(C)=[N:2]\C → C=C([N-]N=[CH2:1])/C(C)=[NH+:2]\C ([1,6] hydrogen shift): broken C1–H3; formed N2–H3; activation energy 65.3 ± 0.6 kcal/mol

C=C(/C(C)=N\C)/[N:1]=N/[CH3:2] → C=C(/C(C)=N\C)[NH:1]N=[CH2:2] ([1,3] hydrogen shift): broken C2–H3; formed N1–H3; activation energy 67.5 ± 0.7 kcal/mol

[OH+]=C(CC[CH:2]=[CH2:3])[OH:1] → [OH+]=C1CC[CH2:2][CH2:3][O:1]1 (rearrangement): broken O1–H4; formed O1–C3, C2–H4; activation energy 34.0 ± 0.3 kcal/mol

O[C:1](=[OH+])CCC=[CH2:2] → O[C:1]1(O)CC[CH+][CH2:2]1 (ring closure (ring of 5)): formed C1–C2; activation energy 35.7 ± 0.3 kcal/mol

OC(CC[CH:2]=[CH2:3])=[OH+:1] → OC1=[O+:1][CH2:3][CH2:2]CC1 (rearrangement): broken O1–H4; formed O1–C3, C2–H4; activation energy 39.6 ± 0.3 kcal/mol

C=CCC[C:1]([OH:2])=[OH+:3] → C=CCC[C:1]#[O+:3].[OH2:2] (loss of water): broken C1–O2, O3–H4; formed O2–H4; activation energy 58.9 ± 0.3 kcal/mol

CC(F)C[CH:2]=[CH2:1].CN(C)[CH2:4]C#[CH:3] → CC(F)C[CH2:2][CH2:1][CH:3]=C=[CH:4]N(C)C (addition): broken C4–H5; formed C1–C3, C2–H5; activation energy 31.8 ± 0.8 kcal/mol

CC(F)[CH2:2]C=[CH2:1].CN(C)C[C:4]#[CH:3] → CC(F)/[CH:2]=C/[CH2:1][C:4](CN(C)C)=[CH2:3] (addition): broken C2–H5; formed C1–C4, H5–C3; activation energy 34.5 ± 0.8 kcal/mol

CC(F)[CH2:2]C=[CH2:1].CN(C)C[C:4]#[CH:3] → CC(F)/[CH:2]=C\[CH2:1]/[CH:3]=[CH:4]/CN(C)C (addition): broken C2–H5; formed C1–C3, H5–C4; activation energy 38.3 ± 0.8 kcal/mol

Cl[C:3]1=[CH:2]CC(N[OH:1])C1 → Cl[C@:3]12C[C@H](C[CH2:2]1)N[O:1]2 (rearrangement): broken O1–H4; formed O1–C3, C2–H4; activation energy 57.2 ± 0.6 kcal/mol

Cl[C:3]1=[CH:2]CC(N[OH:1])C1 → Cl[C@@H:3]1C[C@@H]2C[C@H:2]1[O:1]N2 (rearrangement): broken O1–H4; formed O1–C2, C3–H4; activation energy 61.0 ± 0.7 kcal/mol

ClC1=CC[CH:3]([NH:2][OH:1])C1 → ClC1=CC[C:3](=[NH:2])C1.[OH2:1] (loss of water): broken O1–N2, C3–H4; formed O1–H4; activation energy 62.3 ± 0.6 kcal/mol

O[NH:1][CH:2]1C[C:4](Cl)=C[CH2:3]1 → O/[N:1]=[CH:2]/C[CH:4](Cl)C=[CH2:3] (rearrangement): broken N1–H5, C2–C3; formed C4–H5; activation energy 69.1 ± 0.6 kcal/mol

O[NH:1][CH:2]1CC(Cl)=C[CH2:3]1 → ClC1=C[CH:3]=[CH:2]C1.O[NH2:1] (fragmentation): broken N1–C2, C3–H4; formed N1–H4; activation energy 71.5 ± 0.6 kcal/mol

CN1CC12[CH2:2][S:3]2.N=C1C(=O)C[S:1]1 → CN1CC1([CH2:2][S+:1]1CC(=O)C1=N)[S-:3] (two become one): broken C2–S3; formed S1–C2; activation energy 38.8 ± 0.9 kcal/mol

FP1C[NH:3]1.N[C@@H]1C[C@H]1[CH:1]=[O:2] → N[C@@H]1C[C@H]1[C@@H:1]([OH:2])[N:3]1CP1F (addition): broken N3–H4; formed C1–N3, O2–H4; activation energy 35.8 ± 0.7 kcal/mol

F[P:2]1N[CH2:3]1.O=C[C@@H]1C[C@H]1[NH2:1] → O=C[C@@H]1C[C@H]1[NH:1][P:2](F)N[CH3:3] (two become one): broken N1–H4, P2–C3; formed N1–P2, H4–C3; activation energy 36.9 ± 0.8 kcal/mol

FP1C[NH:5]1.N[C@@H:1]1C[C@H:2]1[CH:3]=[O:4] → N[C@@H:1]1C[CH2:2][C@H:3]([N:5]2CP2F)[O:4]1 (two become one): broken C1–C2, N5–H6; formed C1–O4, C2–H6, C3–N5; activation energy 63.1 ± 0.8 kcal/mol

C=CO[C:1](=S)[Cl:2].CC(C)[SH:3] → C=CO[C:1](=S)[S:3]C(C)C.[ClH:2] (exchange): broken C1–Cl2, S3–H4; formed C1–S3, Cl2–H4; activation energy 31.5 ± 0.7 kcal/mol

CC(C)[SH:3].S=C(Cl)O[CH:2]=[CH2:1] → CC(C)[S:3][CH:2](OC(=S)Cl)[CH3:1] (addition): broken S3–H4; formed C1–H4, C2–S3; activation energy 45.3 ± 2.1 kcal/mol

C=C[O:1][C:2](=S)Cl.CC(C)[SH:3] → C=C[OH:1].CC(C)[S:3][C:2](=S)Cl (exchange): broken O1–C2, S3–H4; formed O1–H4, C2–S3; activation energy 47.6 ± 0.7 kcal/mol

CC(C)[SH:3].S=C(Cl)O[CH:2]=[CH2:1] → CC(C)[S:3][CH2:1][CH2:2]OC(=S)Cl (addition): broken S3–H4; formed C1–S3, C2–H4; activation energy 54.5 ± 2.1 kcal/mol

C=CO[C:1](Cl)=[S:2].C[CH:3](C)S → C=CO[C:1](Cl)([SH:2])[C:3](C)(C)S (addition): broken C3–H4; formed C1–C3, S2–H4; activation energy 66.9 ± 0.8 kcal/mol